Computed reactant, transition state and product (gas phase, electronic energies; ±3 kJ/mol)

CC(C)C(=O)ON1CC1N → C=NC(N)OC(=O)C(C)C

Reactant (Å):
C 0.56 1.28 2.45
C 1.38 0.60 1.36
C 1.83 -0.80 1.79
C 0.61 0.52 0.06
O 0.98 0.98 -0.99
O -0.54 -0.16 0.25
N -1.48 -0.42 -0.81
C -1.70 0.59 -1.85
C -1.01 -0.70 -2.15
N -1.60 -1.87 -2.72
H 0.22 2.26 2.13
H 1.17 1.40 3.34
H -0.32 0.68 2.70
H 2.25 1.20 1.12
H 2.41 -1.29 1.01
H 2.45 -0.72 2.68
H 0.97 -1.42 2.03
H -1.08 1.48 -1.87
H -2.75 0.72 -2.07
H 0.05 -0.61 -2.33
H -2.57 -1.94 -2.45
H -1.55 -1.82 -3.73

Transition state (Å), 83 kJ/mol above it:
C 0.53 1.20 2.51
C 1.34 0.51 1.42
C 1.80 -0.87 1.86
C 0.53 0.39 0.13
O 0.95 0.83 -0.94
O -0.61 -0.22 0.30
N -1.63 -0.22 -1.16
C -1.83 0.95 -1.81
C -1.02 -0.68 -2.28
N -1.42 -1.85 -2.82
H 0.19 2.18 2.20
H 1.14 1.32 3.41
H -0.34 0.60 2.77
H 2.20 1.12 1.16
H 2.39 -1.36 1.08
H 2.42 -0.79 2.75
H 0.95 -1.50 2.10
H -1.01 1.58 -2.12
H -2.83 1.37 -1.76
H -0.09 -0.25 -2.63
H -2.28 -2.24 -2.49
H -1.09 -2.11 -3.73

Product (Å), at -231 kJ/mol:
C 0.63 0.99 2.16
C 1.48 0.34 1.07
C 1.86 -1.09 1.45
C 0.71 0.44 -0.23
O 0.80 1.36 -1.00
O -0.13 -0.60 -0.40
N -2.12 0.30 -1.16
C -2.21 1.42 -1.76
C -1.00 -0.53 -1.55
N -1.50 -1.81 -1.88
H 0.38 2.02 1.90
H 1.18 1.00 3.11
H -0.30 0.44 2.31
H 2.38 0.94 0.92
H 2.45 -1.56 0.67
H 2.44 -1.08 2.37
H 0.97 -1.69 1.61
H -1.50 1.75 -2.52
H -3.03 2.08 -1.50
H -0.42 -0.12 -2.38
H -2.05 -2.18 -1.12
H -0.75 -2.45 -2.10

Bond lengths, start to saddle to product (Å; atoms in order): O6-N7 1.44, 1.78, 2.32; C8-C9 1.50, 1.88, 2.30; O6-C9 2.50, 2.66, 1.45